Calculated reactions, lowest barriers found (gas phase, no zero-point energy; products apart; closed-shell steps only; ±0.5 kcal/mol)

# CCC(F)C(=O)OC
→ C/C=C/C(=O)OC.F: activation energy 64 kcal/mol   reaction energy +8 kcal/mol
→ C/C=C\C(=O)OC.F: activation energy 66 kcal/mol   reaction energy +10 kcal/mol
→ C=C.CO/C(O)=C\F: activation energy 75 kcal/mol   reaction energy +60 kcal/mol
→ CC/C(F)=C(\O)OC: activation energy 77 kcal/mol   reaction energy +30 kcal/mol
→ C=C.CO/C(O)=C/F: activation energy 78 kcal/mol   reaction energy +59 kcal/mol
→ CO[C@]1(O)[C@@H](C)[C@@H]1F: activation energy 86 kcal/mol   reaction energy +39 kcal/mol
→ CC[C@H](F)[C@]1(O)CO1: activation energy 93 kcal/mol   reaction energy +26 kcal/mol

---

# FC(Cl)CBr
→ FCC(Cl)Br: activation energy 64 kcal/mol   reaction energy +5 kcal/mol
→ Cl.F/C=C\Br: activation energy 65 kcal/mol   reaction energy +22 kcal/mol
→ Cl.F/C=C/Br: activation energy 65 kcal/mol   reaction energy +23 kcal/mol
→ Cl/C=C/Br.F: activation energy 70 kcal/mol   reaction energy +17 kcal/mol
→ Br.C=C(F)Cl: activation energy 72 kcal/mol   reaction energy +22 kcal/mol
→ FC(Br)CCl: activation energy 105 kcal/mol   reaction energy +1 kcal/mol

---

# CC(C)C(F)CC(F)F
→ CC(C)=CCC(F)F.F: activation energy 60 kcal/mol   reaction energy +13 kcal/mol
→ CC(C)/C=C/C(F)F.F: activation energy 61 kcal/mol   reaction energy +16 kcal/mol
→ CC(C)C(F)/C=C\F.F: activation energy 68 kcal/mol   reaction energy +23 kcal/mol
→ CC(C)C(F)/C=C/F.F: activation energy 68 kcal/mol   reaction energy +23 kcal/mol
→ CC(C)[C@H](F)[C@@H](F)CF: activation energy 107 kcal/mol   reaction energy +12 kcal/mol

---

# C#CC(F)CCN
→ C#C/C=C/CN.F: activation energy 62 kcal/mol   reaction energy +9 kcal/mol
→ C#C/C=C\CN.F: activation energy 64 kcal/mol   reaction energy +9 kcal/mol
→ NCCC=C=CF: activation energy 65 kcal/mol   reaction energy +3 kcal/mol
→ C=C1NCCC1F: activation energy 78 kcal/mol   reaction energy -32 kcal/mol
→ FC1C=CNCC1: activation energy 83 kcal/mol   reaction energy -37 kcal/mol
→ C#CC(C)F.C=N: activation energy 108 kcal/mol   reaction energy +22 kcal/mol